Computed reactions, easiest found (gas phase, electronic energies; products apart; closed-shell steps only)

Start: CN1CONC1(C)F
  CC1=NOCN1C.F   reaction energy 0.5 ± 0.6 kcal/mol; activation energy 23.0 ± 0.6 kcal/mol
  CNCO/N=C(/C)F   reaction energy 6.9 ± 0.6 kcal/mol; activation energy 62.2 ± 0.6 kcal/mol
  CNCO/N=C(\C)F   reaction energy 7.2 ± 0.6 kcal/mol; activation energy 64.2 ± 0.6 kcal/mol
  C=C(F)NOCNC   reaction energy 20.5 ± 0.6 kcal/mol; activation energy 69.7 ± 0.6 kcal/mol
  C=C(F)N(C)CON   reaction energy 17.0 ± 0.6 kcal/mol; activation energy 75.7 ± 0.6 kcal/mol
Start: C=C1OC[C@@]2(N)C[C@@H]12
  CC1=CCC(=N)CO1   reaction energy -14.8 ± 0.6 kcal/mol; activation energy 58.9 ± 0.6 kcal/mol
  CC1=CCC(N)=CO1   reaction energy -14.7 ± 0.6 kcal/mol; activation energy 64.1 ± 0.6 kcal/mol
  C=C(N)C1CCC1=O   reaction energy -9.9 ± 0.6 kcal/mol; activation energy 68.1 ± 2.1 kcal/mol
  C=C1CCC(=N)CO1   reaction energy -9.8 ± 0.6 kcal/mol; activation energy 82.6 ± 0.6 kcal/mol
  C#C[C@@H]1C[C@]1(N)CO   reaction energy 24.9 ± 0.6 kcal/mol; activation energy 85.2 ± 0.6 kcal/mol
  C=C1OCC(=N)C1C   reaction energy -10.4 ± 0.6 kcal/mol; activation energy 86.1 ± 0.6 kcal/mol
  C=C(OC)C1CC1=N   reaction energy 28.1 ± 0.6 kcal/mol; activation energy 111.9 ± 0.6 kcal/mol